Lowest calculated barriers found (gas phase, electronic energies; relative to separate molecules; products apart, ions in contact; closed-shell steps only)

**CC/N=C/C(Cl)=C=S**
1. C/C=N/C=C=C=S.Cl; barrier 78.1 ± 2.1 kcal/mol   reaction energy 19.6 ± 0.6 kcal/mol

* * *

**C=NSCCl**
1. [CH2-]/[S+]=N\CCl; barrier 43.4 ± 0.4 kcal/mol   reaction energy 18.3 ± 0.4 kcal/mol
2. C=NCSCl; barrier 57.0 ± 0.4 kcal/mol   reaction energy -1.3 ± 0.3 kcal/mol
3. C#[N+][S-].CCl; barrier 64.2 ± 2.0 kcal/mol   reaction energy 22.8 ± 0.4 kcal/mol

* * *

**CC1OCCN1C(=S)N(C)C**
1. CC1N=CCO1.CN(C)C=S; barrier 86.5 ± 0.9 kcal/mol   reaction energy 18.9 ± 0.8 kcal/mol
2. C=CN(C(=S)N(C)C)C(C)O; barrier 90.7 ± 0.8 kcal/mol   reaction energy 6.7 ± 0.8 kcal/mol
3. C=[N+](C)[C@H]([S-])N1CCO[C@H]1C; barrier 93.3 ± 2.2 kcal/mol   reaction energy 44.0 ± 0.8 kcal/mol
4. CCN(C(C)=O)C(=S)N(C)C; barrier 93.5 ± 2.1 kcal/mol   reaction energy -13.9 ± 0.8 kcal/mol

* * *

**O=C1N=C2OC[SiH2]C(O1)O2**
1. O=C=NC(=O)OC[SiH2]C=O; barrier 18.7 ± 0.7 kcal/mol   reaction energy -20.1 ± 0.7 kcal/mol
2. C[SiH]1C2OC(=O)N1C(=O)O2; barrier 46.3 ± 0.7 kcal/mol   reaction energy -42.5 ± 0.7 kcal/mol
3. O=C1[NH+]=C2OC[SiH-]C(O1)O2; barrier 61.6 ± 0.9 kcal/mol   reaction energy 41.2 ± 0.7 kcal/mol

* * *

**CCC[C@]1(C)N[C@]1(C)CC**
1. CCC/C(C)=[NH+]\[C-](C)CC; barrier 66.9 ± 2.1 kcal/mol   reaction energy 26.8 ± 0.8 kcal/mol
2. CC/C=C(\C)C(C)(N)CC; barrier 68.4 ± 0.7 kcal/mol   reaction energy -8.3 ± 0.7 kcal/mol
3. C/C=C(\C)C(C)(N)CCC; barrier 68.4 ± 0.7 kcal/mol   reaction energy -7.2 ± 0.7 kcal/mol
4. C=C(CC)C(C)(N)CCC; barrier 85.3 ± 0.7 kcal/mol   reaction energy -7.2 ± 0.7 kcal/mol
5. CC[C@@]1(C)NCCC[C@H]1C; barrier 91.3 ± 2.1 kcal/mol   reaction energy -21.3 ± 0.7 kcal/mol
6. C=C.CCC1(C)NC1(C)C; barrier 93.1 ± 2.1 kcal/mol   reaction energy 25.2 ± 0.7 kcal/mol
7. C.CCCC1(C)N=C1CC; barrier 101.9 ± 0.7 kcal/mol   reaction energy 22.6 ± 0.7 kcal/mol
8. CC.CCCC1(C)N=C1C; barrier 103.4 ± 0.7 kcal/mol   reaction energy 24.3 ± 0.7 kcal/mol
9. CCC.CCC1(C)N=C1C; barrier 103.9 ± 0.7 kcal/mol   reaction energy 24.3 ± 0.7 kcal/mol

* * *

**CNC(C)(Cl)CCl**
1. C/[NH+]=C(\C)CCl.[Cl-]; barrier 18.9 ± 0.5 kcal/mol   reaction energy 8.1 ± 0.5 kcal/mol
2. CN/C(C)=C\Cl.Cl; barrier 23.8 ± 0.5 kcal/mol   reaction energy 18.7 ± 0.5 kcal/mol
3. C/N=C(/C)CCl.Cl; barrier 26.6 ± 0.5 kcal/mol   reaction energy 19.0 ± 0.5 kcal/mol
4. C=C(CCl)NC.Cl; barrier 72.7 ± 0.5 kcal/mol   reaction energy 18.7 ± 0.5 kcal/mol
5. CC(=N)CCl.CCl; barrier 78.6 ± 0.5 kcal/mol   reaction energy 16.7 ± 0.5 kcal/mol

* * *

**C=C(C)SOS.CNOCOC**
1. C=C(C)SOSNC.COCO; barrier 37.3 ± 0.8 kcal/mol   reaction energy -43.9 ± 0.8 kcal/mol

* * *

**C#C[C@@]12C[C@@H](C1)C(F)=C2F**
1. C#CC1=C(F)[C@]2(F)C[C@@H]2C1; barrier 32.0 ± 2.1 kcal/mol   reaction energy -25.5 ± 0.7 kcal/mol
2. C#C[C@]12CC=C(F)[C@@]1(F)C2; barrier 38.9 ± 2.1 kcal/mol   reaction energy -22.8 ± 0.7 kcal/mol